Computed barriers and reaction energies (gas phase, electronic energies; reactants and products apart; closed-shell steps only)

c1cc[cH:4]c([CH2:3][O:2][CH2:1]OCC2CC2)c1 → C1=CC(=[CH2:3])[CH2:4]C=C1.C1CC1CO[CH:1]=[O:2] (fragmentation): broken C1–H5, O2–C3; formed C4–H5; reaction energy 19.3 ± 0.6 kcal/mol, barrier 61.2 ± 0.6 kcal/mol

c1ccc(COCOC[CH:1]2[CH2:2][CH2:3]2)cc1 → c1ccc(COCOC[C:1]([CH3:2])=[CH2:3])cc1 (rearrangement): broken C1–H4, C2–C3; formed C2–H4; reaction energy -8.4 ± 0.6 kcal/mol, barrier 72.8 ± 2.1 kcal/mol

c1ccc(COCO[CH2:1][CH:2]2C[CH2:3]2)cc1 → c1ccc(COCO/[CH:1]=[CH:2]/C[CH3:3])cc1 (rearrangement): broken C1–H4, C2–C3; formed C3–H4; reaction energy -6.5 ± 0.6 kcal/mol, barrier 79.8 ± 2.1 kcal/mol

CO[CH2:1][O:2][CH2:3][O:4]C → CO[CH2:1][O:4]C.[O:2]=[CH2:3] (loss of formaldehyde): broken C1–O2, C3–O4; formed C1–O4; reaction energy 16.6 ± 0.3 kcal/mol, barrier 69.6 ± 0.3 kcal/mol

CO[CH2:1][O:2][CH2:3]OC → CO[CH3:3].CO[CH:1]=[O:2] (fragmentation): broken C1–H4, O2–C3; formed C3–H4; reaction energy -3.8 ± 0.3 kcal/mol, barrier 83.7 ± 0.3 kcal/mol

C[O:4][CH2:3][O:2][CH2:1][O:5][CH3:6] → C[O:4][CH3:6].[CH2:1]=[O:5].[O:2]=[CH2:3] (fragmentation): broken C1–O2, C3–O4, O5–C6; formed O4–C6; reaction energy 33.7 ± 0.3 kcal/mol, barrier 90.2 ± 0.3 kcal/mol

COCO[CH2:1][O:2][CH3:3] → COCO[CH:1]=[O:2].[CH4:3] (loss of methane): broken C1–H4, O2–C3; formed C3–H4; reaction energy -13.1 ± 0.3 kcal/mol, barrier 92.0 ± 2.0 kcal/mol

CO[CH2:3][O:2]CO[CH3:1] → CO[CH2:3][CH2:1]OC[OH:2] (rearrangement): broken C1–H4, O2–C3; formed C1–C3, O2–H4; reaction energy -4.5 ± 0.3 kcal/mol, barrier 107.2 ± 0.3 kcal/mol

COCC(C=O)/[CH:1]=C/C#C[CH3:2] → COCC(C=O)[CH2:1]C=C=C=[CH2:2] ([1,5] hydrogen shift): broken C2–H3; formed C1–H3; reaction energy 11.8 ± 0.4 kcal/mol, barrier 76.4 ± 0.4 kcal/mol

CO[CH2:3]C(C=O)/[CH:1]=C/C#[C:2]C → CO[C@H:3]1[C@@H](C=O)[C@H:1]1C=C=[CH:2]C (rearrangement): broken C3–H4; formed C1–C3, C2–H4; reaction energy 8.6 ± 0.5 kcal/mol, barrier 84.6 ± 0.5 kcal/mol

CC#C/[CH:1]=C/[CH:2](C=O)COC → CC#C[CH2:1]/C=[C:2](/C=O)COC ([1,3] hydrogen shift): broken C2–H3; formed C1–H3; reaction energy -1.4 ± 0.4 kcal/mol, barrier 84.9 ± 0.5 kcal/mol

O=C=C=[C:1]1[O:2][CH2:3][SiH2:4]1 → O=C=C=[C:1]=[O:2].[CH2:3]=[SiH2:4] (retro-[2+2] cycloaddition): broken C1–Si4, O2–C3; reaction energy 5.0 ± 0.5 kcal/mol, barrier 45.9 ± 2.1 kcal/mol

C(=[C:2]=[O:1])=[C:3]1OC[SiH2:4]1 → C1=[C:2]2[O:1][SiH2:4]CO[C:3]=12 (rearrangement): broken C3–Si4; formed O1–Si4, C2–C3; reaction energy 25.9 ± 0.5 kcal/mol, barrier 54.0 ± 0.7 kcal/mol

C(=C=[O:1])=C1OC[SiH2:2]1 → C(#C[OH:1])C1=[SiH:2]CO1 ([1,5] hydrogen shift): broken Si2–H3; formed O1–H3; reaction energy 44.8 ± 0.5 kcal/mol, barrier 79.2 ± 0.5 kcal/mol

COCOC[CH:1]1CO1.CO[CH:3]=[CH2:2] → COCOC[C:1]1([CH2:2][CH2:3]OC)CO1 (addition): broken C1–H4; formed C1–C2, H4–C3; reaction energy -20.8 ± 0.5 kcal/mol, barrier 102.8 ± 0.6 kcal/mol

C=[CH:1]C(CC)(C(C)C)[NH2:2] → C=[C-:1]C(CC)(C(C)C)[NH3+:2] ([1,3] hydrogen shift): broken C1–H3; formed N2–H3; reaction energy 69.2 ± 0.6 kcal/mol, barrier 69.6 ± 0.6 kcal/mol

C=C[C:1](CC)([NH2:2])[CH:3](C)C → C=C[C:1](CC)=[NH:2].C[CH2:3]C (fragmentation): broken C1–C3, N2–H4; formed C3–H4; reaction energy 11.8 ± 0.6 kcal/mol, barrier 97.5 ± 0.6 kcal/mol

C=C[C:1](C(C)C)([NH2:2])[CH2:3]C → C=C[C:1](C(C)C)=[NH:2].C[CH3:3] (loss of ethane): broken C1–C3, N2–H4; formed C3–H4; reaction energy 11.7 ± 0.6 kcal/mol, barrier 101.0 ± 0.6 kcal/mol